Calculated barriers (gas phase, electronic energies; relative to separate molecules; closed-shell steps only; machine-learned potential)

CN(C)C.COC[N+](=O)[O-]

| product | barrier (kcal/mol) | kind |
|---|---|---|
| COC[N+](C)(C)C.O=N[O-] | 32.9 ± 0.7 | substitution at carbon |
| COCN=O.C[N+](C)(C)[O-] | 64.3 ± 0.7 | substitution at oxygen |

* * *

CCCC1NN1C

| product | barrier (kcal/mol) | kind |
|---|---|---|
| CCC/C=[NH+]\[N-]C | 52.8 ± 2.1 | ring opening |
| C=NC(N)CCC | 58.7 ± 2.1 |  |
| CC/C=C/NNC | 71.7 ± 0.5 |  |
| C=N.CCCC=N | 72.5 ± 2.1 |  |

* * *

C#CCCOCC=O

| product | barrier (kcal/mol) | kind |
|---|---|---|
| OC1C=C=CCOC1 | 48.4 ± 0.3 |  |
| C#CCC=O.C=CO | 59.2 ± 0.3 |  |
| C#CCCO/C=C/O | 69.9 ± 0.3 | [1,3] hydrogen shift |
| C#C[C@@H]1COC[C@@H]1O | 76.2 ± 0.3 |  |